Loss of acetic acid: 5 computed examples (gas phase, electronic energies; products apart; closed-shell steps only; machine-learned potential, ±2 kJ/mol)

reaction energy, barrier in kJ/mol
CC(=O)OC1CC=CCC1>>C1=CCCC=C1.CC(=O)O  65  283
CC(O)(F)OCCl>>CC(=O)O.FCCl  10  325
CC(=O)O[C@H]1C=CCC[C@H]1S>>CC(=O)O.SC1C=C=CCC1  238  296
CC(=O)OC1(Br)CN1>>BrC1=NC1.CC(=O)O  85  151
CC(=O)OC1CC=CCC1>>C1=CCC=CC1.CC(=O)O  65  226